Calculated barriers (gas phase, electronic energies; closed-shell steps only; from a machine-learned potential, ±3 kJ/mol)

reaction, barrier (kJ/mol)
C=C[C@@](N)([C@H](F)Br)[C@@H]1CN1 >> N=CCC/C=C(\N)C(F)Br  269
C=C[C@@](N)([C@H](F)Br)[C@@H]1CN1 >> C=C[C@]([NH3+])([C-]1CN1)[C@H](F)Br  327
C=C[C@@](N)([C@H](F)Br)[C@@H]1CN1 >> C1CN1.C=CC(=N)C(F)Br  454
CC#CC(C)=C=N >> CC=C=C(C)C#N  233
CC#CC(C)=C=N >> CC#CC1(C)C=N1  262